Calculated reactions, lowest barriers found (gas phase, no zero-point energy; reactants and products apart; closed-shell steps only)

# CPCC1OC=CO1
- CP1C[C@H]2OC[C@@H]1O2: barrier 49 ± 1 kcal/mol   ΔE -20 ± 1 kcal/mol
- CPC[C@H]1O[C@H]1C=O: barrier 52 ± 1 kcal/mol   ΔE 7 ± 1 kcal/mol  ([1,3] shift of a group)
- CPC1COC=CO1: barrier 66 ± 1 kcal/mol   ΔE 1 ± 1 kcal/mol
- CPCC1=[O+][CH-]CO1: barrier 70 ± 1 kcal/mol   ΔE 45 ± 2 kcal/mol  (hydrogen shift)

# CC1=NC1=N.CC1COBS1
- C[C@H]1COB(NC2=N[C@@H]2C)S1: barrier 38 ± 1 kcal/mol   ΔE -56 ± 1 kcal/mol  (addition)
- CC1=C(N)N1C1(C)COBS1: barrier 58 ± 2 kcal/mol   ΔE 7 ± 1 kcal/mol  (addition)
- C[C@]1([C@@]2(C)N=C2N)COBS1: barrier 79 ± 1 kcal/mol   ΔE -31 ± 1 kcal/mol  (addition)

# N#CC1(O)COCC1=O
- N#C[C@]12COC[C@@]1(O)O2: barrier 52 ± 1 kcal/mol   ΔE 15 ± 1 kcal/mol
- O=C1COCC1=O.[C-]#[NH+]: barrier 70 ± 1 kcal/mol   ΔE 36 ± 1 kcal/mol
- N#CC1=COCC1=O.O: barrier 75 ± 1 kcal/mol   ΔE -3 ± 1 kcal/mol  (loss of water)
- [NH+]#CC1(O)COC=C1[O-]: barrier 77 ± 2 kcal/mol   ΔE 64 ± 2 kcal/mol  ([1,5] hydrogen shift)
- C=C(O)C(O)(C#N)C=O: barrier 89 ± 2 kcal/mol   ΔE 5 ± 1 kcal/mol
- COCC(=O)C(=O)C#N: barrier 106 ± 1 kcal/mol   ΔE 16 ± 1 kcal/mol

# CC#CC1=NOS1.CCC#CCO
- C/C=C(/C(=C=CO)CC)C1=NOS1: barrier 32 ± 1 kcal/mol   ΔE -46 ± 1 kcal/mol  (addition)
- CC=C=C(CO)/C(C)=C/C1=NOS1: barrier 32 ± 1 kcal/mol   ΔE -43 ± 1 kcal/mol  (addition)
- C=C=C(C1=NOS1)/C(=C/CO)CC: barrier 34 ± 1 kcal/mol   ΔE -37 ± 1 kcal/mol  (addition)
- CC#CC1(C(=C=CO)CC)NOS1: barrier 38 ± 1 kcal/mol   ΔE -4 ± 1 kcal/mol  (addition)

# NC#COC1CON1
- C1=NOC1.NC=C=O: barrier 20 ± 1 kcal/mol   ΔE -20 ± 1 kcal/mol
- C1=CON1.NC=C=O: barrier 33 ± 1 kcal/mol   ΔE -8 ± 1 kcal/mol
- C=O.N=COC#CN: barrier 38 ± 2 kcal/mol   ΔE -35 ± 1 kcal/mol  (retro-[2+2] cycloaddition)
- C1=NOC1.NC#CO: barrier 44 ± 1 kcal/mol   ΔE 8 ± 1 kcal/mol

# COC(C#CF)OC
- C=O.COC=C=CF: barrier 41 ± 1 kcal/mol   ΔE -3 ± 1 kcal/mol  (loss of formaldehyde)
- COC=C=C(F)OC: barrier 51 ± 1 kcal/mol   ΔE -21 ± 1 kcal/mol  ([1,3] shift of a group)
- COC(=C[C]F)OC: barrier 59 ± 1 kcal/mol   ΔE 3 ± 1 kcal/mol  ([1,2] hydrogen shift)
- COC(=C=CF)OC: barrier 73 ± 1 kcal/mol   ΔE -17 ± 1 kcal/mol  ([1,3] hydrogen shift)
- COC.O=CC#CF: barrier 77 ± 1 kcal/mol   ΔE 12 ± 1 kcal/mol

# [BH3-]N=[N+]=NCC1CC1
- BN/N=N/CC1CC1: barrier 17 ± 1 kcal/mol   ΔE -48 ± 1 kcal/mol  ([1,2] hydrogen shift)
- [BH2-]=N/[NH+]=N/CC1CC1: barrier 38 ± 1 kcal/mol   ΔE -16 ± 1 kcal/mol  ([1,3] hydrogen shift)
- [BH3-]N(CCC=C)[N+]#N: barrier 42 ± 1 kcal/mol   ΔE -18 ± 1 kcal/mol
- C=C.[BH3-][N+]1=CCN=N1: barrier 44 ± 1 kcal/mol   ΔE -10 ± 1 kcal/mol  (loss of ethylene)

# C=NC(CC)NC(=O)CN
- CCC1N=C(CN)OCN1: barrier 51 ± 1 kcal/mol   ΔE 2 ± 1 kcal/mol
- C=NC(CC)/N=C(/O)CN: barrier 52 ± 1 kcal/mol   ΔE 17 ± 1 kcal/mol  ([1,3] hydrogen shift)
- C/N=C/NC(=O)CN.C=C: barrier 55 ± 1 kcal/mol   ΔE 26 ± 1 kcal/mol  (loss of ethylene)
- C=N[C@H](CC)N[C@@]1(O)CN1: barrier 64 ± 1 kcal/mol   ΔE 38 ± 1 kcal/mol
- C=NC(CC)[NH2+]/C([O-])=C/N: barrier 77 ± 1 kcal/mol   ΔE 44 ± 1 kcal/mol  ([1,3] hydrogen shift)
- C=NC(CC)N=C=O.CN: barrier 91 ± 1 kcal/mol   ΔE 21 ± 1 kcal/mol  (loss of methylamine)
- C=N.CC/C=N/C(=O)CN: barrier 93 ± 1 kcal/mol   ΔE 29 ± 1 kcal/mol
- C=N/C=N/C(=O)CN.CC: barrier 103 ± 1 kcal/mol   ΔE 29 ± 1 kcal/mol  (loss of ethane)

# C[C@H]1CCC[C@H]2C(=S)P12
- CC1CCCC=C2SP21: barrier 27 ± 2 kcal/mol   ΔE -13 ± 1 kcal/mol  ([1,3] shift of a group)
- CC1CCCC(=C=S)P1: barrier 43 ± 1 kcal/mol   ΔE -6 ± 1 kcal/mol
- C/C=C/CCC1P=C1S: barrier 53 ± 1 kcal/mol   ΔE 22 ± 1 kcal/mol
- CC1CCCC(C=S)=P1: barrier 56 ± 1 kcal/mol   ΔE -11 ± 1 kcal/mol
- C=CCC(C)P1C=C1S: barrier 67 ± 1 kcal/mol   ΔE 29 ± 1 kcal/mol

# CO/C=C(\C)Br.NCCNC=S
- CO[C@H](S/C=N/CCN)[C@H](C)Br: barrier 33 ± 1 kcal/mol   ΔE -12 ± 1 kcal/mol  (addition)

# C#CC(O)CS.C=C/N=C(\C)F
- C/C=N/[C@](C)(F)C#C[C@@H](O)CS: barrier 63 ± 1 kcal/mol   ΔE -21 ± 1 kcal/mol  (addition)

# COC(F)=C=S.N/N=C(/N)C=O
- CO/C(F)=C(\[S-])[NH2+]/N=C(/N)C=O: barrier 1 ± 1 kcal/mol   ΔE -18 ± 1 kcal/mol  (addition)